Addition, calculated barrier and reaction energy (gas phase, no zero-point energy; relative to separate molecules; closed-shell steps only; machine-learned potential, ±0.8 kcal/mol)

(barrier, reaction energy; kcal/mol)
COCC(=S)Cl.N=C=CC1CO1>>COC[C@@](S)(Cl)[C@@H](C#N)[C@@H]1CO1  12.2  -42.9
CS/C(P)=C\F.O=CC(=O)CF>>CSC(=P)[C@@H](F)[C@@](O)(C=O)CF  21.2  -21.4
C=C1CCC1P.C=CSC(=O)Br>>CC(CC1=C(P)CC1)SC(=O)Br  31.7  -29.6
C=NOCC=S.CC[SiH](C)S>>C=NOC[CH-][SH+]S[SiH](C)CC  34.2  19.7
C#CSC#CF.NC(O)(O)PO>>C#CS[C][C@@H](F)O[C@](N)(O)PO  50.9  -4.8
C=C(Br)CCC.CC(O)C=O>>CCC[C@@](C)(Br)O[C@H](C)C=O  55.2  -18.6
CC1CNB1N.NOC1=CCS1>>C[C@@H]1CN([C@@]2(ON)CCS2)B1N  63.7  -29.6
CN(S)PC#N.ClC1CONS1>>CN(S)PC(=N)[C@@H]1ONS[C@H]1Cl  95.0  -8.4